Isomers, calculated energies in kcal/mol (gas phase, electronic energies; best shapes found; machine-learned potential)

| isomer | energy |
|---|---|
| O=CC(Br)ON=O | 0.0 |
| O=CC(Br)[N+](=O)[O-] | 4.9 ± 0.5 |
| O=NO[C@H]1O[C@@H]1Br | 16.8 ± 0.5 |
| O=[N+]([O-])[C@H]1O[C@@H]1Br | 21.1 ± 0.5 |
| [O-]/[N+](O)=C1\OC1Br | 54.8 ± 0.5 |
| [O-][N+]([O-])=C/[O+]=C\Br | 60.2 ± 0.5 |

---

| isomer | energy |
|---|---|
| O=C[C@]12C[C@H]1CC2=O | 0.0 |
| C=CCC#COC=O | 24.5 ± 0.4 |
| O=COC1=C2CC2C1 | 53.4 ± 0.3 |

---

| isomer | energy |
|---|---|
| CNNCC=N | 0.0 |
| CN1NCC1N | 2.1 ± 0.4 |
| C[N-]NCC=[NH2+] | 31.1 ± 0.4 |
| C[NH+]1N[CH-]C1N | 66.5 ± 0.4 |

---

| isomer | energy |
|---|---|
| C=C/C(P)=C(/C)C#N | 0.0 |
| C=C/C(P)=C(\C)C#N | 0.8 ± 0.6 |
| CC1(C#N)CC=C1P | 8.2 ± 0.6 |
| CC(C#N)CC=C=P | 10.0 ± 0.6 |
| CC(=C=N)CC=C=P | 36.3 ± 0.6 |
| CC12[C]NPC1=CC2 | 47.4 ± 0.6 |

---

| isomer | energy |
|---|---|
| CC(=O)NC(=O)Cc1ccc(C)cc1 | 0.0 |
| CC(=O)NCC(=O)c1ccc(C)cc1 | 5.2 ± 1.0 |
| CC(=O)/N=C\C(O)c1ccc(C)cc1 | 28.2 ± 1.0 |
| CC(=O)N[C@H]1O[C@@H]1c1ccc(C)cc1 | 33.0 ± 1.0 |

---

| isomer | energy |
|---|---|
| CC(C)=CC(=O)C(C)(C)C | 0.0 |
| C=C(C)C(=O)CC(C)(C)C | 1.4 ± 0.4 |
| C=C(C)CC(=O)C(C)(C)C | 3.0 ± 0.4 |
| C=C(C)C(C=O)C(C)(C)C | 10.7 ± 0.4 |
| C=C(C)[C@H]1O[C@@H]1C(C)(C)C | 25.2 ± 0.4 |